[R][SiH2]Cl with imidazole (addition): computed barriers against R (electronic energies, gas phase; relative to separate molecules; lowest routes found; ±0.7 kcal/mol)

R = difluoromethyl: FC(F)[SiH2]Cl.c1c[nH]cn1 → FC(F)[Si@H](Cl)[C@H]1N=CCN1

R,barrier / kcal/mol,reaction energy / kcal/mol
methylsulfinyl,36,-3
acetoxy,36,-2
chloro,38,-1
acetamido,38,-2
difluoromethyl,38,-1
dimethylamino,38,-1
methoxy,40,0
H,40,+1
vinyl,40,0
dimethylphosphino,40,-1
2-hydroxyethyl,41,0
trifluoromethoxy,41,-1